Lowest calculated barriers found (electronic energies, gas phase; relative to separate molecules; ±4 kJ/mol)

product, barrier, reaction energy (kJ/mol)

Reactions of C=P.COC(=O)/C=C/C(=O)OC
COC(=O)C1C=C(OC)OCP1	76	-40  ([4+2] cycloaddition)
COC(=O)C=C=C(OC)OPC	181	+40  (addition)
C=PC(O)(/C=C/C(=O)OC)OC	213	+18  (addition)